[1,5] hydrogen shift, calculated barrier and reaction energy (gas phase, no zero-point energy; closed-shell steps only; machine-learned potential)

(barrier, reaction energy; kcal/mol)
- C=C/N=C(/Cl)C=O → C=C=N/C(Cl)=C\O: 42.8 ± 0.5, 8.6 ± 0.5
- Fc1ccc(-c2cnn[nH]2)cc1 → Fc1ccc(-c2cn[nH]n2)cc1: 48.3 ± 0.8, -5.4 ± 0.8
- CC1=CC(O)N=C1 → CC1=CN=C(O)C1: 26.6 ± 0.5, -11.8 ± 0.5
- C=NC(=C=C=S)C#CC → C#[N+]C(=C=CC)C#C[S-]: 58.7 ± 2.1, 48.7 ± 2.1
- c1ccc(Cc2cnn[nH]2)cc1 → c1ccc(Cc2cn[nH]n2)cc1: 49.5 ± 0.8, -3.6 ± 0.8
- NC1C=CC=C1 → NC1=CC=CC1: 25.1 ± 0.4, -7.8 ± 0.4
- O=C(O)CC1C=CC=C1 → O=C(O)CC1=CC=CC1: 27.5 ± 0.4, -1.6 ± 0.4
- CCC#CCN → CC=C=[C-]C[NH3+]: 63.8 ± 0.4, 59.6 ± 0.4
- C=C=CC(=N)CC → C#C/C=C(\N)CC: 43.5 ± 0.5, -0.7 ± 0.5
- CC(=O)Cc1cnn[nH]1 → CC(=O)Cc1cn[nH]n1: 51.0 ± 0.6, -2.5 ± 0.6
- NC(=O)c1cnn[nH]1 → NC(=O)C1C=NN=N1: 58.1 ± 0.6, 26.1 ± 0.6
- CC#Cc1cnn[nH]1 → C=C=C=C1CN=NN1: 81.3 ± 0.6, 36.1 ± 0.6
- CC1N=C1C(=O)O → CC1=NC1=C(O)O: 89.3 ± 0.6, 31.6 ± 0.6
- FC(F)(F)Oc1cnn[nH]1 → FC(F)(F)Oc1cn[nH]n1: 48.0 ± 0.7, -6.9 ± 0.7
- FCc1cnn[nH]1 → FCC1C=NN=N1: 57.4 ± 0.5, 24.1 ± 0.5